[1,3] hydrogen shift, calculated (gas phase, no zero-point energy; closed-shell steps only; machine-learned potential)

barrier, reaction energy in kcal/mol
CC(=S)N1CCPO1>>C=C(S)N1CCPO1  60.7 ± 0.6  18.2 ± 0.6
C=CCc1ccnc(CO)n1>>C=C/C=C1/C=CN=C(CO)N1  68.0 ± 0.8  10.9 ± 0.8
OCCc1ncccn1>>OC/C=C1\N=CC=CN1  74.2 ± 0.6  24.7 ± 0.6
N=C(N)CSCF>>[NH-]/C([NH3+])=C/SCF  75.2 ± 0.5  43.8 ± 0.5
C=C([O-])c1ccc(Cl)cc1>>[CH-]=C(O)c1ccc(Cl)cc1  59.2 ± 0.7  38.4 ± 0.7
COCc1ccnc(OC(F)(F)F)n1>>CO/C=C1\C=CN=C(OC(F)(F)F)N1  74.7 ± 1.0  19.9 ± 1.0
C#CCc1ccnc(S(C)(=O)=O)n1>>C#CCc1ccnc(S(=C)(=O)O)n1  64.0 ± 0.9  43.8 ± 0.9
CC(=O)Cc1ncccn1>>C=C(O)Cc1ncccn1  69.7 ± 0.7  8.5 ± 0.7
C=C(N)C(C)(CN)CN>>CC(=N)C(C)(CN)CN  65.8 ± 0.6  -1.1 ± 0.6
CC1=C(C)C(O)C(=O)C1>>CC1=C(C)C(O)=C(O)C1  83.6 ± 0.4  9.4 ± 0.4